Loss of ammonia, calculated reaction energy and barrier (gas phase, no zero-point energy; products apart; closed-shell steps only)

(reaction energy, barrier; kJ/mol)
- CC(C)(C)CC(N)=S → CC1(C)CC(=S)C1.N: 143 ± 2, 388 ± 2
- CN(N)[C@H]1CP[C@H]1N=O → C/N=C1\CPC1N=O.N: -52 ± 3, 275 ± 3
- CC1CCPC1(N)N → CC1CCPC1=N.N: 44 ± 2, 239 ± 2
- CCC(N)(C=O)/C(N=O)=N\O → CCC(C=O)=C(N=O)N=O.N: 147 ± 9, 174 ± 4
- C=CC(C)(N)NC(C)(C)F → C=C/C(C)=N\C(C)(C)F.N: 40 ± 3, 213 ± 3
- NCC1=CNCB1 → C=C1BCN=C1.N: 90 ± 2, 340 ± 2